Calculated relative energies of isomers, kcal/mol (gas phase, electronic energies; best shapes found)

CCC1=NC(C)CC1 < C=C1CCC(C)(C)N1 < C=C(CC)N=C(C)C < C=C(C)/N=C(/C)CC < C=C(C)NC(=C)CC
0.0, 5.3 ± 0.6, 17.2 ± 0.6, 17.8 ± 0.6, 22.3 ± 0.6

---

COC(=O)CC=O < C=C(O)COC=O < O=C/C=C(\O)CO < O=CCC(=O)CO < O=CCC(O)C=O < O=C/C=C(/O)CO < O=CCC1(O)CO1 < O[C@H]1C[C@@]2(CO2)O1
0.0, 6.8 ± 0.3, 7.5 ± 0.3, 9.6 ± 0.3, 11.7 ± 0.3, 13.2 ± 0.3, 26.9 ± 0.3, 40.5 ± 0.3

---

C/C=C1/CC[C@H](C)[C@@H]1SC < C=C1CC[C@H](CC)[C@@H]1SC < C=C(C)C(SC)C(=C)CC < C=C1C[C@](C)(CC)[C@H]1SC
0.0, 1.5 ± 0.7, 16.4 ± 0.7, 20.2 ± 0.7

---

N=C1CCC=CC1=O < N=C1CC=CC=C1O < CC/C=C\C(=O)C#N < [NH2+]=C1CC=CC=C1[O-] < N=C1CCC=C=C1O < N#CCC/C=C\[C]O < [O-]C1=CC2CCC1=[NH+]2
0.0, 1.1 ± 0.6, 12.9 ± 0.6, 14.9 ± 0.6, 46.8 ± 0.6, 58.9 ± 0.6, 77.2 ± 2.1

---

CS1(=O)=C=[NH+][BH2-]O1 < CS(=O)(=O)C1=[NH+][BH2-]1 < [BH3-][N+]#CS(C)(=O)=O < [BH3-][N+]#CS(=C)(=O)O
0.0, 14.4 ± 0.5, 17.4 ± 0.5, 60.6 ± 0.5

---

C=C(F)C1CC(=S)C1=C < C=CC(C=C=S)C(=C)F < C=C(F)C1C=C(S)C1=C ≈ C#C/C(S)=C\C=C(\C)F < C=C=C(S)/C=C/C(=C)F < C=C(F)[C@H]1[C@H]2C(=S)[C@@]12C < C=C(F)C1=C(C)C(S)=C1 < F[C@]12CCC3=C(S)[C@H]1[C@@H]32 < F[C@]12CC3=C(S)[C@H](C1)[C@@H]32
0.0, 6.2 ± 0.6, 6.6 ± 0.6, 6.6 ± 0.6, 8.4 ± 0.6, 17.6 ± 0.7, 31.8 ± 0.6, 33.2 ± 0.6, 43.2 ± 0.6